Computed reactions and their energies (gas phase, electronic energies; reactants and products apart; closed-shell steps only; ±0.8 kcal/mol)

{"reactant": "O=CCOC(=O)CO[N+](=O)[O-]", "reactions_kcal_mol": [{"product": "O=CCOC(=O)C=O.O=NO", "reaction_energy": -13.8}, {"product": "O=CCOC1(O[N+](=O)[O-])CO1", "reaction_energy": 36.6}]}


{"reactant": "CP(C)(=O)CC(=O)OCCl", "reactions_kcal_mol": [{"product": "CP(C)(O)=CC(=O)OCCl", "reaction_energy": 14.5, "type": "[1,3] hydrogen shift"}, {"product": "C=O.CP(C)(=O)CC(=O)Cl", "reaction_energy": 24.8, "type": "loss of formaldehyde"}, {"product": "C=P(C)(C)OC(=O)OCCl", "reaction_energy": 35.8, "type": "[1,3] shift of a group"}, {"product": "C=P(C)(O)CC(=O)OCCl", "reaction_energy": 38.8, "type": "[1,3] hydrogen shift"}, {"product": "CP(C)(=O)/C=C(\\O)OCCl", "reaction_energy": 25.9, "type": "[1,3] hydrogen shift"}, {"product": "C=P1(C)CC(O)(OCCl)O1", "reaction_energy": 57.5}]}


{"reactant": "COC(=O)CCC#N.O=CO", "reactions_kcal_mol": [{"product": "COC(O)(CCC#N)OC=O", "reaction_energy": 6.2, "type": "addition"}, {"product": "COC(=O)CCC(=N)OC=O", "reaction_energy": -1.4, "type": "addition"}, {"product": "CO.N#CCCC(=O)OC=O", "reaction_energy": 17.8}, {"product": "CO/C(=C\\CC#N)OC(O)O", "reaction_energy": 30.4, "type": "addition"}, {"product": "COC(=O)CC=C=NC(O)O", "reaction_energy": 25.4, "type": "addition"}, {"product": "N#CCCC(=O)OCC(O)O", "reaction_energy": -0.7, "type": "addition"}]}


{"reactant": "C=C=C(ONCBO)C(C)C", "reactions_kcal_mol": [{"product": "C=CC(=O)C(C)C.N=CBO", "reaction_energy": -42.5}, {"product": "CC#CC(C)C.O=NCBO", "reaction_energy": 16.4}, {"product": "C=C=C(C(C)C)[NH+]([O-])CBO", "reaction_energy": 11.5, "type": "[1,2] shift of a group"}, {"product": "C=C=C(O)C(C)C.OB1CN1", "reaction_energy": -19.1}]}